Calculated start, saddle point and product (gas phase, no zero-point energy; from a machine-learned potential, ±1.4 kcal/mol)

CC1=C(C)[SiH2]C(C)(C)C1 → C=C=C(C)CC(C)(C)[SiH3]

Reactant (Å):
C -1.51 -2.21 -0.01
C -0.78 -0.91 -0.17
C -1.29 0.24 -0.66
C -2.70 0.45 -1.12
Si 0.06 1.50 -0.69
C 1.25 0.50 0.37
C 1.09 0.93 1.84
C 2.73 0.56 -0.02
C 0.68 -0.93 0.21
H -1.53 -2.50 1.05
H -2.53 -2.19 -0.37
H -0.97 -3.01 -0.54
H -3.32 -0.45 -1.06
H -2.72 0.79 -2.16
H -3.19 1.23 -0.53
H 0.58 1.76 -2.06
H -0.30 2.81 -0.10
H 1.68 0.28 2.49
H 1.44 1.96 1.99
H 0.05 0.88 2.16
H 3.32 -0.10 0.61
H 3.12 1.57 0.09
H 2.87 0.26 -1.06
H 1.24 -1.47 -0.56
H 0.83 -1.50 1.14

Transition state (Å), 98.3 kcal/mol above it:
C -1.71 -2.05 0.57
C -0.84 -1.02 -0.07
C -1.28 -0.01 -0.91
C -2.40 0.04 -1.70
Si -0.10 1.49 -0.69
C 1.17 0.43 0.31
C 1.06 0.83 1.79
C 2.62 0.55 -0.14
C 0.65 -1.02 0.17
H -1.56 -2.05 1.65
H -2.76 -1.88 0.36
H -1.44 -3.05 0.22
H -3.08 -0.81 -1.77
H -2.57 0.87 -2.36
H -1.89 2.07 -1.07
H 0.50 2.05 -1.92
H -0.42 2.59 0.26
H 1.70 0.18 2.40
H 1.37 1.86 1.95
H 0.04 0.73 2.15
H 3.27 -0.10 0.45
H 2.99 1.57 -0.02
H 2.74 0.28 -1.19
H 1.14 -1.49 -0.68
H 0.90 -1.62 1.06

Product (Å), at 39.3 kcal/mol:
C -1.48 -1.89 1.04
C -0.93 -1.16 -0.15
C -1.70 -0.82 -1.16
C -2.45 -0.46 -2.17
Si 0.25 1.91 -0.76
C 0.97 0.53 0.30
C 0.55 0.76 1.76
C 2.50 0.62 0.22
C 0.55 -0.86 -0.20
H -1.26 -1.35 1.97
H -2.56 -2.02 0.97
H -1.01 -2.87 1.12
H -2.63 -1.12 -3.00
H -2.91 0.52 -2.20
H -1.20 2.09 -0.56
H 0.51 1.66 -2.20
H 0.93 3.17 -0.38
H 0.97 -0.02 2.40
H 0.91 1.72 2.13
H -0.54 0.75 1.87
H 2.95 -0.17 0.83
H 2.87 1.58 0.58
H 2.85 0.48 -0.81
H 0.92 -0.99 -1.22
H 1.07 -1.61 0.42

Changing bonds at start, saddle and product (Å; atoms numbered as listed): C3-Si5 1.86, 1.92, 3.38; C4-H15 1.09, 2.19, 3.26; Si5-H15 3.27, 1.92, 1.48